Lowest calculated barriers found (gas phase, no zero-point energy; relative to separate molecules; products apart, ions in contact)

Reactant: C=NOC(=C)C(C)CO
Product: C#N.CC(=O)C(C)CO
Barrier: 115 ± 3 kJ/mol
Reaction energy: -171 ± 3 kJ/mol

Reactant: C=NOC(=C)C(C)CO
Product: C=NO[C@]1(C)OC[C@@H]1C
Barrier: 250 ± 3 kJ/mol
Reaction energy: 3 ± 3 kJ/mol

Reactant: C=NOC(=C)C(C)CO
Product: C#CC(C)CO.CN=O
Barrier: 312 ± 3 kJ/mol
Reaction energy: 181 ± 3 kJ/mol

Reactant: N=c1o[nH]c(CN=S)c1CO
Product: N=C1O[NH+]=C2CN([S-])C12CO
Barrier: 138 ± 9 kJ/mol
Reaction energy: 113 ± 9 kJ/mol

Reactant: N=c1o[nH]c(CN=S)c1CO
Product: N=c1o[nH]c(/C=[NH+]\[S-])c1CO
Barrier: 190 ± 9 kJ/mol
Reaction energy: -56 ± 9 kJ/mol

Reactant: N=c1o[nH]c(CN=S)c1CO
Product: Nc1onc(CN=S)c1CO
Barrier: 383 ± 9 kJ/mol
Reaction energy: -71 ± 9 kJ/mol

Reactant: CC#CC(Br)(NC)C1=CC1
Product: CC#C/C(=[NH+]\C)C1=CC1.[Br-]
Barrier: 52 ± 3 kJ/mol
Reaction energy: -6 ± 3 kJ/mol

Reactant: CC#CC(Br)(NC)C1=CC1
Product: CC#C/C(=[NH+]/C)C1=CC1.[Br-]
Barrier: 55 ± 3 kJ/mol
Reaction energy: 6 ± 3 kJ/mol

Reactant: CC#CC(Br)(NC)C1=CC1
Product: Br.CC#CC(NC)=C1C=C1
Barrier: 135 ± 3 kJ/mol
Reaction energy: 103 ± 3 kJ/mol

Reactant: CC#CC(Br)(NC)C1=CC1
Product: CNC1=C=C(C)[C@H]2C[C@@]12Br
Barrier: 169 ± 3 kJ/mol
Reaction energy: -56 ± 3 kJ/mol

Reactant: CC#CC(Br)(NC)C1=CC1
Product: CC1CNC(C2=CC2)=C1Br
Barrier: 277 ± 3 kJ/mol
Reaction energy: -137 ± 3 kJ/mol

Reactant: C/C(Br)=C(C)\C=C\F
Product: CC1=C[C@H](F)[C@@]1(C)Br
Barrier: 144 ± 2 kJ/mol
Reaction energy: 6 ± 2 kJ/mol

Reactant: C/C(Br)=C(C)\C=C\F
Product: C=C(Br)/C(C)=C\CF
Barrier: 168 ± 2 kJ/mol
Reaction energy: 16 ± 2 kJ/mol

Reactant: CC(CCC(N)=O)OS(C)(=O)=O
Product: C/C=C\CC(N)=O.CS(=O)(=O)O
Barrier: 201 ± 4 kJ/mol
Reaction energy: 89 ± 4 kJ/mol

Reactant: CC(CCC(N)=O)OS(C)(=O)=O
Product: C=S(=O)(O)OC(C)CCC(N)=O
Barrier: 290 ± 4 kJ/mol
Reaction energy: 188 ± 4 kJ/mol

Reactant: CC(CCC(N)=O)OS(C)(=O)=O
Product: CC(CC=C=O)OS(C)(=O)=O.N
Barrier: 322 ± 4 kJ/mol
Reaction energy: 167 ± 4 kJ/mol

Reactant: CC(CCC(N)=O)OS(C)(=O)=O
Product: CCC(C)OS(C)(=O)=O.N=C=O
Barrier: 372 ± 4 kJ/mol
Reaction energy: 72 ± 4 kJ/mol

Reactant: CC(=S)C#CCl.CC(C)(N)N=N
Product: CC([S-])=C=C(Cl)/[NH+]=N/C(C)(C)N
Barrier: 92 ± 4 kJ/mol
Reaction energy: -18 ± 4 kJ/mol

Reactant: CC(=S)C#CCl.CC(C)(N)N=N
Product: CC([S-])=C=C(Cl)[N+](=N)C(C)(C)N
Barrier: 100 ± 4 kJ/mol
Reaction energy: 8 ± 4 kJ/mol